Calculated reactions, lowest barriers found (gas phase, no zero-point energy; relative to separate molecules; products apart, ions in contact; machine-learned potential, ±0.6 kcal/mol)

**C/C(N)=C(\N)Cl.O=NSC1=NC1**

| product | barrier (kcal/mol) | reaction energy (kcal/mol) | kind |
|---|---|---|---|
| C[C@](N)(C(=N)Cl)[C@@]1(SN=O)CN1 | 19 | -32 | addition |
| CC(=N)C(N)(Cl)N(O)SC1=NC1 | 26 | -16 | addition |


**CC(Cl)(CN)COCl**

| product | barrier (kcal/mol) | reaction energy (kcal/mol) | kind |
|---|---|---|---|
| CC1(COCl)C[NH2+]1.[Cl-] | 46 | 44 | loss of chloride |
| C/C(=C/OCl)CN.Cl | 53 | 21 | loss of hydrogen chloride |
| C/C(=C\N)COCl.Cl | 57 | 15 | loss of hydrogen chloride |
| C=C(CN)COCl.Cl | 58 | 23 | loss of hydrogen chloride |
| C=N.CC(Cl)COCl | 106 | 25 |  |


**C=C/C(C)=C(/O)C(=O)Br**

| product | barrier (kcal/mol) | reaction energy (kcal/mol) | kind |
|---|---|---|---|
| CC1=CCC(=O)C1(O)Br | 29 | -13 |  |
| CC1=CCOC(Br)=C1O | 35 | 13 | ring closure (ring of 6) |
| C/C(=C/CBr)C(O)=C=O | 38 | 20 | [1,5] shift of a group |
| CC1=C(O)C(=O)C1CBr | 51 | 5 |  |
| C=C=C(C)/C(O)=C(\O)Br | 54 | 33 | [1,5] hydrogen shift |